Computed reactant, transition state and product (gas phase, electronic energies; machine-learned potential, ±0.03 eV)

NCC(O)CN(O)S → NCC(O)CN=S.O (loss of water)

Start (Å)
N -0.284 2.435 1.548
C -0.691 1.059 1.300
C 0.019 0.546 0.065
O 1.408 0.641 0.339
C -0.403 -0.882 -0.239
N -0.126 -1.258 -1.628
O 1.312 -1.173 -1.779
S -0.670 -2.825 -2.019
H 0.722 2.465 1.649
H -0.685 2.773 2.411
H -1.767 1.037 1.126
H -0.466 0.373 2.128
H -0.245 1.185 -0.785
H 1.861 0.187 -0.376
H -1.480 -0.992 -0.121
H 0.101 -1.567 0.454
H 1.409 -0.909 -2.699
H -0.096 -3.523 -1.015

Saddle point (Å), 1.82 eV above the start
N -0.167 2.462 1.507
C -0.725 1.138 1.276
C -0.010 0.492 0.107
O 1.360 0.418 0.482
C -0.587 -0.882 -0.187
N -0.396 -1.299 -1.576
O 1.251 -1.488 -1.679
S -0.738 -3.000 -1.822
H 0.823 2.373 1.695
H -0.589 2.886 2.322
H -1.781 1.242 1.024
H -0.645 0.462 2.137
H -0.128 1.132 -0.773
H 1.834 -0.066 -0.197
H -1.677 -0.860 -0.105
H -0.208 -1.631 0.513
H 1.383 -1.202 -2.596
H 0.918 -2.605 -1.765

Product (Å), -0.75 eV from the start
N 0.082 2.064 1.635
C -0.787 0.937 1.323
C -0.190 0.167 0.164
O 1.046 -0.359 0.598
C -1.136 -0.951 -0.278
N -0.524 -1.682 -1.378
O 2.071 -0.628 -2.046
S -0.352 -3.231 -1.231
H 0.997 1.704 1.874
H -0.264 2.563 2.443
H -1.768 1.317 1.036
H -0.925 0.239 2.157
H -0.033 0.856 -0.670
H 1.617 -0.445 -0.177
H -2.049 -0.500 -0.674
H -1.374 -1.614 0.558
H 2.325 0.050 -2.673
H 1.182 -0.908 -2.300

Bond lengths, start to saddle to product (Å; atoms in order): N6-O7 1.45, 1.66, 2.88; S8-H18 1.35, 1.70, 2.98; O7-H18 2.84, 1.17, 0.97


CC/C=N/OC(=O)COC(F)(F)F → CCC#N.O=C(O)COC(F)(F)F

Start (Å)
C -0.177 -2.735 0.575
C -0.490 -1.757 -0.537
O -1.050 -2.094 -1.536
O 0.004 -0.536 -0.252
N -0.255 0.410 -1.291
C 0.358 1.487 -1.003
O 0.000 -2.049 1.812
C 0.410 -2.830 2.822
F -0.428 -3.847 3.053
F 0.485 -2.092 3.911
F 1.612 -3.369 2.592
C 0.232 2.666 -1.904
C -0.346 3.868 -1.158
H 0.738 -3.262 0.300
H -0.998 -3.443 0.638
H 0.963 1.557 -0.101
H -0.389 2.396 -2.755
H 1.227 2.916 -2.276
H -0.357 4.748 -1.798
H 0.254 4.104 -0.280
H -1.364 3.670 -0.830

Saddle point (Å), 1.53 eV above the start
C 0.478 -2.310 0.831
C 0.057 -1.368 -0.283
O 0.963 -0.750 -0.914
O -1.177 -1.274 -0.516
N -1.722 0.468 -1.207
C -0.711 1.037 -1.578
O 0.202 -1.639 2.066
C 0.312 -2.415 3.152
F -0.564 -3.424 3.151
F 0.091 -1.671 4.218
F 1.527 -2.966 3.264
C -0.634 2.426 -2.169
C 0.274 3.320 -1.335
H 1.543 -2.519 0.748
H -0.108 -3.225 0.764
H 0.274 0.323 -1.397
H -1.636 2.840 -2.249
H -0.232 2.308 -3.174
H 0.343 4.302 -1.797
H 1.276 2.902 -1.264
H -0.119 3.442 -0.328

Product (Å), -1.90 eV from the start
C 0.189 -3.083 1.231
C -0.108 -1.963 0.261
O 0.061 -0.754 0.767
O -0.457 -2.214 -0.864
N -0.456 1.389 -1.020
C -0.586 2.235 -1.792
O 0.451 -2.566 2.533
C 0.780 -3.481 3.449
F -0.179 -4.400 3.627
F 0.977 -2.862 4.597
F 1.894 -4.152 3.134
C -0.738 3.331 -2.747
C 0.002 4.584 -2.286
H 1.051 -3.631 0.851
H -0.673 -3.748 1.252
H -0.158 -0.088 0.083
H -1.802 3.527 -2.862
H -0.365 2.986 -3.711
H -0.149 5.382 -3.008
H 1.069 4.393 -2.193
H -0.371 4.916 -1.321

Bond lengths, start to saddle to product (Å; atoms in order): O4-N5 1.43, 1.95, 3.61; C6-H16 1.09, 1.23, 3.02; O3-H16 4.41, 1.36, 0.98


C=C[C@@H]1CC[C@@]1(C)OP → C=C(CC/C=C\C)OP

Start (Å)
C -0.766 1.398 -2.314
C -1.102 0.833 -1.155
C -0.278 0.881 0.085
C 1.150 1.467 0.064
C 1.570 0.385 1.082
C 0.339 -0.431 0.669
C 0.635 -1.492 -0.366
O -0.322 -1.008 1.796
P -1.884 -1.481 1.584
H 0.155 1.953 -2.428
H -1.413 1.332 -3.177
H -2.042 0.297 -1.078
H -0.848 1.344 0.896
H 1.264 2.506 0.360
H 1.629 1.317 -0.902
H 2.540 -0.092 0.957
H 1.455 0.729 2.108
H 1.227 -2.286 0.088
H 1.189 -1.071 -1.205
H -0.287 -1.920 -0.762
H -1.730 -2.893 1.554
H -2.231 -1.482 2.951

Saddle point (Å), 2.03 eV above the start
C -0.776 0.531 -2.084
C -1.263 1.064 -0.879
C -0.452 1.405 0.178
C 1.038 1.667 0.129
C 1.513 0.558 1.063
C 0.528 -0.528 0.697
C 0.629 -1.227 -0.527
O -0.158 -1.062 1.766
P -1.583 -1.861 1.470
H 0.157 0.899 -2.495
H -1.487 0.183 -2.821
H -2.314 0.917 -0.656
H -0.928 1.665 1.118
H 1.319 2.674 0.444
H 1.425 1.513 -0.878
H 2.555 0.254 0.953
H 1.340 0.839 2.101
H 0.254 -2.246 -0.535
H 1.584 -1.124 -1.032
H -0.138 -0.615 -1.398
H -1.104 -3.195 1.355
H -1.893 -2.028 2.837

Product (Å), -0.09 eV from the start
C -1.409 0.791 -1.925
C -1.552 1.270 -0.515
C -0.574 1.575 0.342
C 0.901 1.511 0.091
C 1.620 0.472 0.969
C 1.101 -0.913 0.744
C 1.637 -1.809 -0.086
O -0.030 -1.153 1.483
P -1.212 -2.124 0.844
H -0.375 0.769 -2.257
H -1.972 1.430 -2.606
H -2.571 1.367 -0.156
H -0.860 1.883 1.343
H 1.341 2.488 0.301
H 1.108 1.286 -0.954
H 2.687 0.496 0.753
H 1.485 0.722 2.022
H 1.214 -2.794 -0.224
H 2.528 -1.555 -0.640
H -1.811 -0.219 -2.021
H -0.859 -3.366 1.438
H -2.147 -1.838 1.861

Bond lengths, start to saddle to product (Å; atoms in order): C3-C6 1.56, 2.23, 3.03; C7-H20 1.09, 1.31, 4.26; C1-H20 3.69, 1.48, 1.09